Isomers, calculated energies in kJ/mol (gas phase, electronic energies; best shapes found; machine-learned potential, ±3 kJ/mol)

C=Cc1ccno1 < C=C1C(=O)C1C=N < C=C=C1C=CNO1
0, 126, 202

---

C=C(C=N)C(O)(Cl)C(=O)CC < CCC(=O)C(O)(Cl)C1=CNC1 < C/C=C(\O)[C@@]1(Cl)O[C@@H]2NC[C@@H]21 < CC[C@@H]1O[C@H]2NC=C2[C@@]1(O)Cl < C/C=C(/O)C(O)(Cl)C1=CNC1
0, 68, 124, 134, 136